Computed reactant, transition state and product (gas phase, no zero-point energy; ±3 kJ/mol)

COC(COC(F)(F)F)OC → COCC(OC)OC(F)(F)F

Reactant (Å):
C 0.23 0.43 -0.15
O 0.69 1.53 0.60
C -0.34 2.38 1.05
O 1.20 0.04 -1.05
C 1.39 0.97 -2.10
C -0.03 -0.73 0.78
O -0.81 -1.69 0.04
C -0.89 -2.90 0.61
F 0.29 -3.51 0.70
F -1.40 -2.85 1.85
F -1.68 -3.65 -0.14
H -0.70 0.72 -0.68
H 0.13 3.20 1.58
H -1.02 1.86 1.74
H -0.92 2.77 0.21
H 1.77 1.91 -1.72
H 2.11 0.53 -2.78
H 0.45 1.15 -2.63
H -0.60 -0.41 1.65
H 0.92 -1.16 1.08

Transition state (Å), 265 kJ/mol above it:
C 0.01 0.36 -0.29
O 0.58 1.58 0.77
C -0.38 2.59 1.09
O 0.94 -0.08 -1.06
C 0.94 0.36 -2.43
C 0.03 0.05 1.10
O -0.98 -1.77 0.60
C -0.36 -2.86 0.74
F 1.02 -2.71 0.86
F -0.69 -3.57 1.86
F -0.50 -3.75 -0.29
H -0.89 0.77 -0.74
H -0.22 2.90 2.12
H -1.40 2.22 0.98
H -0.22 3.43 0.42
H 1.88 0.88 -2.61
H 0.88 -0.53 -3.05
H 0.10 1.02 -2.62
H -0.85 0.17 1.70
H 0.88 -0.48 1.49

Product (Å), at +13 kJ/mol:
C -0.06 -0.04 -0.15
O 0.82 1.89 0.98
C -0.30 2.64 1.40
O 0.89 -0.26 -1.11
C 0.36 -0.38 -2.43
C 0.62 0.50 1.10
O -0.86 -1.22 0.12
C -0.25 -2.39 0.38
F 0.77 -2.27 1.23
F -1.15 -3.21 0.91
F 0.22 -2.98 -0.72
H -0.83 0.66 -0.49
H -0.54 2.43 2.44
H -1.19 2.44 0.79
H -0.04 3.69 1.30
H 1.20 -0.52 -3.09
H -0.30 -1.24 -2.50
H -0.19 0.52 -2.70
H 0.02 0.27 1.98
H 1.60 0.05 1.20

Changing bonds at start, saddle and product (Å; atoms numbered as listed): C1-O2 1.41, 1.71, 2.40; C6-O7 1.43, 2.14, 2.48; C1-O7 2.37, 2.51, 1.45; O2-C6 2.38, 1.65, 1.41